Calculated reactions (gas phase, no zero-point energy; closed-shell steps only; machine-learned potential)

reaction, barrier (kJ/mol)
CC/C(OC)=C(\C)C=S -> CCC(=O)C(C)(C)C=S | 235 ± 9
CC/C(OC)=C(\C)C=S -> CC=C=C(C)C=S.CO | 310 ± 3
CC/C(OC)=C(\C)C=S -> COC1(/C(C)=C/S)CC1 | 346 ± 3